Isomers, calculated energies in kcal/mol (gas phase, electronic energies; best shapes found; ±0.6 kcal/mol)

isomer,energy
CCC(=O)OC(C)NBr,0.0
CC[C@]1(Br)ON[C@H](C)O1,23.2
C/C=C(/Br)OC(C)NO,47.7

isomer,energy
CNP1CCCC1N,0.0
CCCP(C=N)NC,13.1
CN/P=C/CCCN,17.3
CCCC(N)/P=N/C,19.6
C/N=P\CCCCN,21.6